Loss of methane: 10 computed examples (gas phase, electronic energies; products apart; closed-shell steps only)

(barrier, reaction energy; kJ/mol)
- CC/C(C)=C(\O)C(C)(N)Cl → C.CC/C(C)=C(\O)C(=N)Cl: 344 ± 9, 58 ± 3
- CCCN/C(C)=C(/C)O → C.CCCNC(C)=C=O: 403 ± 3, 105 ± 3
- CCC(O)(S)C(C)=N → C.CCC1(O)SC1=N: 326 ± 2, 101 ± 2
- C=C/C=C(\C)C(C)(C)O → C.C=C/C=C(\C)C(C)=O: 361 ± 2, 17 ± 2
- CC#C[C@@]1(C)NC[C@@H]1C(C)=N → C.CC#CC1=NCC1C(C)=N: 452 ± 3, 62 ± 3
- C=N[C@@H](C)[C@H](C)NC → C.C=N/C(C)=C\NC: 409 ± 2, 71 ± 2
- C=C1C/C1=C(\C)N → C.C=C1CC1=C=N: 450 ± 9, 122 ± 2
- C=NCC(C)(C)S → C.C=NCC(C)=S: 377 ± 9, 80 ± 2
- C/C(O)=C(/C#N)C(F)CO → C.N#CC(=C=O)C(F)CO: 390 ± 3, 100 ± 3
- C[C@H](CN)O[C@@H](C)N → C.CC(CN)OC=N: 377 ± 2, 43 ± 2